Calculated reaction energies (gas phase, no zero-point energy; machine-learned potential, ±0.5 kcal/mol)

Reactions of C=NC(=C)/C=C/C

| product | reaction energy (kcal/mol) | kind |
|---|---|---|
| C/C=C/C1=NCC1 | 1 | ring closure (ring of 4) |
| C=NC1=CC(C)C1 | 9 | ring closure (ring of 4) |
| C#[N+][C-](C)/C=C/C | 25 | [1,4] hydrogen shift |
| C=C/C=C(\C)N=C | -1 | [1,5] hydrogen shift |